Calculated reactions, lowest barriers found (electronic energies, gas phase; products apart; closed-shell steps only; machine-learned potential, ±0.02 eV)

CCC(=N)[Si](C)(C)C
- CC[C]N[Si](C)(C)C: ΔE 0.84 eV, Ea = 2.56 eV
- C/C=C(/N)[Si](C)(C)C: ΔE 0.06 eV, Ea = 2.79 eV
- C/C=C(\N)[Si](C)(C)C: ΔE -0.05 eV, Ea = 2.95 eV
- C=C.C[Si](C)(C)C=N: ΔE 1.33 eV, Ea = 3.27 eV
- C.CCC1=N[Si]1(C)C: ΔE 1.19 eV, Ea = 3.59 eV
- CCC1(N)C[Si]1(C)C: ΔE 1.00 eV, Ea = 3.63 eV
- C.C=[Si](C)C(=N)CC: ΔE 2.15 eV, Ea = 4.06 eV